Calculated reactions (electronic energies, gas phase; closed-shell steps only; ±0.6 kcal/mol)

C=C/[CH:1]=C(\Cc1ccc(N)cc1)[OH:2] → C=C[CH2:1]C(Cc1ccc(N)cc1)=[O:2] ([1,3] hydrogen shift): broken O2-H3; formed C1-H3; barrier 57.9 kcal/mol

C=C/C=C(/O)Cc1ccc([NH2:2])[cH:1]c1 → C=C/C=C(/O)CC1=C[CH2:1]C(=[NH:2])C=C1 (hydrogen shift): broken N2-H3; formed C1-H3; barrier 85.1 kcal/mol

C=C/C=[C:1](/[OH:2])[CH2:3]c1ccc(N)cc1 → C=CC=[C:1]=[O:2].Nc1ccc([CH3:3])cc1 (fragmentation): broken C1-C3, O2-H4; formed C3-H4; barrier 90.7 kcal/mol

ClCC/C(=C/C#[N:2])[OH:1] → ClCCC(C=C=[NH:2])=[O:1] ([1,5] hydrogen shift): broken O1-H3; formed N2-H3; barrier 44.6 kcal/mol

C/[CH:1]=C(/CC(F)(F)F)[OH:2] → C[CH2:1]C(CC(F)(F)F)=[O:2] ([1,3] hydrogen shift): broken O2-H3; formed C1-H3; barrier 64.6 kcal/mol

C/C=C(\O)[CH2:1][C:2](F)(F)[F:3] → C/C=C(\O)[CH:1]=[C:2](F)F.[FH:3] (loss of hydrogen fluoride): broken C1-H4, C2-F3; formed F3-H4; barrier 75.9 kcal/mol

C/C=[C:1](\[OH:2])[CH2:3]C(F)(F)F → CC=[C:1]=[CH:3]C(F)(F)F.[OH2:2] (loss of water): broken C1-O2, C3-H4; formed O2-H4; barrier 78.6 kcal/mol

C/C=[C:1](\[OH:2])[CH2:3]C(F)(F)F → CC=[C:1]=[O:2].FC(F)(F)[CH3:3] (fragmentation): broken C1-C3, O2-H4; formed C3-H4; barrier 95.4 kcal/mol

C/C=[C:1](\O)[CH2:2][C:3](F)(F)[F:4] → C/C=[C:1](\O)[C:3](F)(F)[CH2:2][F:4] (rearrangement): broken C1-C2, C3-F4; formed C1-C3, C2-F4; barrier 110.5 kcal/mol